Calculated reactions, lowest barriers found (gas phase, no zero-point energy; relative to separate molecules; products apart, ions in contact; closed-shell steps only; machine-learned potential)

# CC1=C[C@@H](O)C[C@@H]1OF
→ CC1=CC(O)CC1=O.F: activation energy 1.72 ± 0.03 eV   ΔE = -3.51 ± 0.03 eV  (loss of hydrogen fluoride)
→ CC1=C[C@@H](O)C[C@H](F)O1: activation energy 1.75 ± 0.03 eV   ΔE = -3.49 ± 0.03 eV
→ CC1=CCC(O)=C1.OF: activation energy 2.58 ± 0.03 eV   ΔE = 0.68 ± 0.03 eV
→ CC1=CC=CC1OF.O: activation energy 2.98 ± 0.03 eV   ΔE = 0.64 ± 0.03 eV  (loss of water)

# CCCOS(=O)(=O)[O-]
→ C=CC.O=S(=O)([O-])O: activation energy 2.12 ± 0.03 eV   ΔE = 0.40 ± 0.02 eV  (loss of propene)
→ CCC=O.O=S([O-])O: activation energy 3.37 ± 0.03 eV   ΔE = 0.76 ± 0.02 eV
→ CC1COS1(=O)([O-])O: activation energy 3.67 ± 0.03 eV   ΔE = 2.50 ± 0.02 eV
→ O=S1([O-])(O)CCCO1: activation energy 3.97 ± 0.03 eV   ΔE = 2.44 ± 0.03 eV

# CN(C)CO.NC(=O)n1cnc(=O)s1
→ CN(C)COC(=O)n1cnc(=O)s1.N: activation energy 2.03 ± 0.04 eV   ΔE = -0.12 ± 0.04 eV
→ CN(C)COC(N)(O)n1cnc(=O)s1: activation energy 2.07 ± 0.04 eV   ΔE = 0.01 ± 0.04 eV  (addition)

# CCO[N+](=O)[O-].[SiH4]
→ CCO[SiH3].O=[NH+][O-]: activation energy 1.99 ± 0.02 eV   ΔE = -2.22 ± 0.02 eV
→ CCO[NH+]([O-])O[SiH3]: activation energy 2.21 ± 0.02 eV   ΔE = -0.90 ± 0.02 eV  (addition)

# C=CC1=C(C)OCN1
→ C=C/C([NH+]=C)=C(\C)[O-]: activation energy 1.02 ± 0.02 eV   ΔE = 0.42 ± 0.03 eV  (ring opening)

# CCOC(C#CF)C=O
→ CCOC=C=CF.[C-]#[O+]: activation energy 1.60 ± 0.03 eV   ΔE = -0.89 ± 0.03 eV  (loss of carbon monoxide)
→ CCOC1=C=C(F)OC1: activation energy 1.90 ± 0.03 eV   ΔE = -0.51 ± 0.03 eV
→ CCOc1coc(F)c1: activation energy 1.93 ± 0.03 eV   ΔE = -2.20 ± 0.03 eV
→ CCOC1C=C=C(F)O1: activation energy 2.11 ± 0.03 eV   ΔE = 0.19 ± 0.03 eV
→ CCO/C(C#CF)=C/O: activation energy 3.07 ± 0.03 eV   ΔE = 0.08 ± 0.03 eV  ([1,3] hydrogen shift)

# CNC.O=[N+]([O-])OCOc1ccccc1
→ CN(C)[N+]([O-])(O)OCOc1ccccc1: activation energy 1.91 ± 0.05 eV   ΔE = 0.65 ± 0.05 eV  (addition)

# C=[N+](C)[O-].CC(=O)NCO[N+](=O)[O-]
→ CN1COC(C)(NCO[N+](=O)[O-])O1: activation energy 0.86 ± 0.04 eV   ΔE = -0.29 ± 0.04 eV  ([3+2] cycloaddition)
→ C=[N+](C)[O-].CC(=O)NC(O)ON=O: activation energy 1.42 ± 0.04 eV   ΔE = -1.26 ± 0.04 eV